Calculated relative energies of isomers, kcal/mol (gas phase, electronic energies; best shapes found; from a machine-learned potential, ±0.6 kcal/mol)

isomer,energy
C[C@@]12CS[C@@H]1C(=O)[C@@]2(P)CN,0.0
CC1=C(/C(O)=C(\P)CN)SC1,0.6
C[C@@]1([C@H](P)CN)CSC1=C=O,9.6
C[C@@]12CSC1=C(O)[C@@]2(P)CN,33.8

---

isomer,energy
C=C1CCSCC1C,0.0
CC1CC=CCSC1,5.4
C[C@@H]1CSC[C@@H]2C[C@H]21,30.7

---

isomer,energy
CC[C@@H]1CCC[C@H](F)O1,0.0
C=CCC(O)CCCF,22.6
C=CCC(CC)OCF,23.9
C[C@@H]1[C@H](C)C[C@@H]1OCF,25.4
CCC(OCF)C1CC1,29.6

---

isomer,energy
NC1=CCCNC1,0.0
C=CC1(N)CNC1,28.0
C=[C-]C1([NH3+])CNC1,102.3

---

isomer,energy
C=C(Cl)C(=N)N=C=S,0.0
S=C=NC1=C(Cl)CN1,20.9
S=C/N=C1\NC=C1Cl,37.5
S=C=N[C@@H]1N2C[C@]12Cl,38.8

---

isomer,energy
O=C=C=C1OCNC1=O,0.0
O=C=C=C1OCN=C1O,4.3
O=C=C=COCN=C=O,10.5
C=NC(=O)C(O)=C=C=O,17.0